Lowest calculated barriers found (gas phase, no zero-point energy; from a machine-learned potential, ±3 kJ/mol)

reaction, barrier, reaction energy (kJ/mol)
CC1=C(F)C(C#CN)C1 -> C=C(C)/C(F)=C/C#CN | 125 | -49
CC1=C(F)C(C#CN)C1 -> C=C(C)/C(F)=C\C#CN | 157 | -43
CC1=C(F)C(C#CN)C1 -> C[C@@H]1C[C@H]2C(=C=N)[C@@]12F | 272 | 33
CC1=C(F)C(C#CN)C1 -> C[C@@]12C[C@H]3[C@]1(F)[C@]32[C]N | 282 | 235
CC1=C(F)C(C#CN)C1 -> CC1=C(F)C(N)=C=CC1 | 330 | -35